[R]C1CN1: calculated barriers against R (gas phase, electronic energies; closed-shell steps only; lowest routes found)

R = tert-butyl: CC(C)(C)C1CN1 → CC(C)(C)CC=N

| R | barrier (kcal/mol) | reaction energy (kcal/mol) |
|---|---|---|
| isopropenyl | 54.9 ± 2.0 | -15.8 ± 0.4 |
| 4-fluorophenyl | 55.7 ± 2.1 | -15.3 ± 0.7 |
| carbamoyl | 60.4 ± 2.0 | -15.3 ± 0.4 |
| cyclopropyl | 61.8 ± 2.0 | -15.1 ± 0.4 |
| 4-(trifluoromethyl)phenyl | 56.0 ± 2.2 | -15.1 ± 0.9 |
| cyclobutyl | 61.4 ± 2.1 | -15.6 ± 0.5 |
| benzyl | 62.6 ± 2.1 | -16.0 ± 0.7 |
| 4-methoxyphenyl | 54.8 ± 2.1 | -15.6 ± 0.8 |
| methoxycarbonyl | 59.1 ± 2.1 | -13.9 ± 0.5 |
| 2-thienyl | 52.6 ± 2.1 | -16.1 ± 0.6 |
| hydroxy | 62.2 ± 2.0 | -15.4 ± 0.3 |
| methylthio | 56.9 ± 2.0 | -16.9 ± 0.3 |
| tert-butyl | 63.4 ± 2.1 | -15.5 ± 0.5 |
| vinyl | 54.5 ± 2.0 | -15.2 ± 0.4 |
| methyl | 61.9 ± 2.0 | -16.4 ± 0.3 |
| isopropyl | 62.8 ± 2.0 | -15.5 ± 0.4 |
| 4-pyridyl | 56.1 ± 2.1 | -15.1 ± 0.6 |
| trifluoromethoxy | 64.2 ± 2.1 | -14.4 ± 0.6 |
| oxiranyl | 61.9 ± 2.0 | -15.4 ± 0.4 |
| phenoxy | 62.2 ± 2.1 | -13.3 ± 0.7 |